Calculated reactions, lowest barriers found (electronic energies, gas phase; products apart; closed-shell steps only)

reaction, barrier, reaction energy (kcal/mol)
CN/C=C(/O)NOC>>C=O.CNCC(=N)O  17.7 ± 0.6  -36.5 ± 0.6
CN/C=C(/O)NOC>>C/N=C/C(=N)O.CO  20.6 ± 0.6  -36.5 ± 0.6
O[C@@H]1C[C@H]2NBC[C@@H]12>>B1CC=CN1.C=CO  61.2 ± 2.1  18.5 ± 0.6
O[C@@H]1C[C@H]2NBC[C@@H]12>>O=CCC1CCBN1  75.8 ± 0.6  -12.5 ± 0.6
O[C@@H]1C[C@H]2NBC[C@@H]12>>C[C@H]1NBC[C@H]1C=O  76.4 ± 0.6  -11.7 ± 0.6
O[C@@H]1C[C@H]2NBC[C@@H]12>>OC1CC=[BH-][NH+]=CC1  84.3 ± 0.6  28.3 ± 0.6
O[C@@H]1C[C@H]2NBC[C@@H]12>>B=N[C@@H]1C[C@@H](O)[C@@H]1C  90.5 ± 0.6  23.6 ± 0.6
O[C@@H]1C[C@H]2NBC[C@@H]12>>C[C@@H](O)[C@H]1C=NBC1  98.7 ± 0.6  13.9 ± 0.6
CC(F)(CO)CC(=O)CO>>C[C@@]1(F)CO[C@](O)(CO)C1  39.0 ± 0.7  -5.6 ± 0.7
CC(F)(CO)CC(=O)CO>>C=C(CO)CC(=O)CO.F  56.5 ± 0.7  18.2 ± 0.7
CC(F)(CO)CC(=O)CO>>C/C(=C\C(=O)CO)CO.F  56.9 ± 0.7  18.3 ± 0.7
CC(F)(CO)CC(=O)CO>>C/C(=C/O)CC(=O)CO.F  61.0 ± 0.7  11.5 ± 0.7
CC(F)(CO)CC(=O)CO>>C=C(F)CO.C=C(O)CO  69.0 ± 0.7  41.8 ± 0.7
CC(F)(CO)CC(=O)CO>>CC(F)(CO)C/C(O)=C\O  73.0 ± 0.7  14.6 ± 0.7
CC(F)(CO)CC(=O)CO>>C=O.CC(F)(CO)CC=O  108.9 ± 0.7  27.4 ± 0.7